Calculated barriers (gas phase, no zero-point energy; ±0.7 kcal/mol)

Reactant: C/C(O)=C(C)/C(N)=N\C#N
Product: C/C(O)=C(\C)C(=N)NC#N
Barrier: 44 kcal/mol

Reactant: C/C(O)=C(C)/C(N)=N\C#N
Product: C[C@@H]1C(=N)N=C=N[C@@]1(C)O
Barrier: 65 kcal/mol

Reactant: C/C(O)=C(C)/C(N)=N\C#N
Product: CN=C=NC(N)=C=C(C)O
Barrier: 105 kcal/mol


Reactant: CC#CNSC
Product: C=S.CC=C=N
Barrier: 34 kcal/mol

Reactant: CC#CNSC
Product: C=S.CC#CN
Barrier: 60 kcal/mol